Calculated reactions, lowest barriers found (gas phase, no zero-point energy; relative to separate molecules; products apart, ions in contact; closed-shell steps only; from a machine-learned potential)

Reactions of C[C@H]1C[C@H](C)[C@@](C)(O)C=N1
  C=C1C=N[C@@H](C)C[C@@H]1C.O   barrier 2.88 ± 0.03 eV   ΔE 0.46 ± 0.03 eV  (loss of water)
  CC1=C(C)CC(C)N=C1.O   barrier 3.03 ± 0.03 eV   ΔE 0.35 ± 0.03 eV  (loss of water)
  C.CC1=NC=C(O)C(C)C1   barrier 3.17 ± 0.03 eV   ΔE 0.51 ± 0.03 eV  (loss of methane)
  C=N[C@@H](C)C[C@H](C)C(=C)O   barrier 3.66 ± 0.09 eV   ΔE 0.90 ± 0.03 eV
  CC1=C=N[C@@H](C)C[C@@H]1C.O   barrier 3.76 ± 0.03 eV   ΔE 2.11 ± 0.03 eV  (loss of water)
  CCCC(C)/N=C\C(C)=O   barrier 3.91 ± 0.03 eV   ΔE 0.51 ± 0.03 eV
  C.C[C@H]1C[C@H](C)C(=O)C=N1   barrier 3.91 ± 0.03 eV   ΔE 0.36 ± 0.03 eV  (loss of methane)

Reactions of OC[C@H](O)[C@@H](F)S
  F.OCC(O)C=S   barrier 2.05 ± 0.02 eV   ΔE 0.47 ± 0.02 eV  (loss of hydrogen fluoride)
  O.OC[C@@H]1S[C@@H]1F   barrier 2.54 ± 0.02 eV   ΔE 0.61 ± 0.02 eV  (loss of water)
  F.OC/C(O)=C\S   barrier 2.77 ± 0.02 eV   ΔE 0.44 ± 0.02 eV  (loss of hydrogen fluoride)
  C=C(O)C(F)S.O   barrier 3.27 ± 0.02 eV   ΔE 0.49 ± 0.02 eV  (loss of water)
  O.OC/C=C(/F)S   barrier 3.27 ± 0.02 eV   ΔE 0.72 ± 0.02 eV  (loss of water)
  O.O/C=C/C(F)S   barrier 3.42 ± 0.02 eV   ΔE 0.57 ± 0.02 eV  (loss of water)
  FC=S.OCCO   barrier 4.45 ± 0.02 eV   ΔE 1.03 ± 0.02 eV

Reactions of C=C(C)N[SiH3].CN1NC[SiH2]1
  CN1NCC(C)(N[SiH3])C[SiH2]1   barrier 1.26 ± 0.03 eV   ΔE -1.81 ± 0.03 eV

Reactions of S[C@]12O[C@@]1(S)P2
  O=C(S)C(=P)S   barrier 0.56 ± 0.02 eV   ΔE -2.41 ± 0.02 eV

Reactions of B/N=C(/N)C(C)C
  CC1CBN=C1N.[H][H]   barrier 2.02 ± 0.02 eV   ΔE 0.66 ± 0.02 eV  (loss of hydrogen)
  BN=C=N.CCC   barrier 4.35 ± 0.02 eV   ΔE 1.01 ± 0.02 eV

Reactions of C=C[C@]1(ON)S[C@@H](O)N1OC
  C=CC(S)(ON)N(C=O)OC   barrier 1.12 ± 0.03 eV   ΔE -0.19 ± 0.03 eV
  C=C/C(=N\OC)ON.OC=S   barrier 1.37 ± 0.03 eV   ΔE 0.17 ± 0.03 eV  (retro-[2+2] cycloaddition)
  C=CC(NOC)(ON)SC=O   barrier 2.05 ± 0.03 eV   ΔE 0.02 ± 0.03 eV
  C/C=C(/ON)N(OC)C(O)=S   barrier 2.20 ± 0.03 eV   ΔE -0.47 ± 0.03 eV

Reactions of C=C(S)C(O)P.CC1(S)NN1
  CC1(S[C@](C)(S)[C@H](O)P)NN1   barrier 1.80 ± 0.09 eV   ΔE -0.94 ± 0.03 eV  (addition)
  CC(=[SH+])C(O)P.CC1(S)[N-]N1   barrier 2.16 ± 0.09 eV   ΔE 1.77 ± 0.09 eV  (hydrogen transfer between molecules)

Reactions of BOC(=C)C.CC(=N)[SiH3]
  BOC(=C)CC(C)(N)[SiH3]   barrier 1.31 ± 0.03 eV   ΔE -0.73 ± 0.03 eV  (addition)
  BOC(C)CNC(=C)[SiH3]   barrier 1.89 ± 0.03 eV   ΔE -0.77 ± 0.03 eV  (addition)
  BOC(C)(C)C1(C)N[SiH2]1   barrier 2.53 ± 0.09 eV   ΔE -0.94 ± 0.03 eV